Computed reactions, easiest found (gas phase, electronic energies; products apart; ±3 kJ/mol)

Reactions of CCP(C)[C@H](C)[C@H](O)[SiH2]CF
  CCP(C)[C@H](C)C[Si@@H](O)CF   barrier 225 kJ/mol, reaction energy -199 kJ/mol
  CCP(C)[C@H](C)[C@H](O)[Si@@H](C)F   barrier 225 kJ/mol, reaction energy -265 kJ/mol
  CCP(C)/C(C)=C/[SiH2]CF.O   barrier 272 kJ/mol, reaction energy 24 kJ/mol
  C=[SiH][C@@H](O)[C@@H](C)P(C)CC.F   barrier 320 kJ/mol, reaction energy 110 kJ/mol
  CCP(C)CC.O=C[SiH2]CF   barrier 380 kJ/mol, reaction energy 87 kJ/mol